Isomers by computed energy, kJ/mol (electronic energies, gas phase; best shapes found; ±2 kJ/mol)

C=C/C(C=O)=C(\C)N < C/C=C(/C=O)C(C)=N < C=C(N)/C(C=O)=C\C < C/C=C1\C(=N)CC1O
0, 24, 32, 94

OC1(F)C=CNSC1 < N=CCC(O)(F)C=S < [O-]C1(F)CC=[NH+]SC1
0, 21, 161